Partners for NCB(O)O: lowest calculated barriers found (electronic energies, gas phase; reactants and products apart; closed-shell steps only; from a machine-learned potential, ±2 kJ/mol)

| partner | products | barrier (kJ/mol) | reaction energy (kJ/mol) |
|---|---|---|---|
| acetic acid | CC(=O)[NH2+]C[B-](O)(O)O | 99 | +54 |
| phosphaethene | NCB(O)CPO | 108 | -30 |
| imidazole | C1=NC=NC1.[NH3+]CB([O-])O | 149 | +223 |
| methanol | CN.COB(O)O | 174 | -114 |
| phosphine | CN.OB(O)P | 241 | +15 |
| trimethylamine | CN.CN(C)CB(O)O | 284 | +2 |